Calculated reactions, lowest barriers found (gas phase, electronic energies; ±0.7 kcal/mol)

NCC1=C(CN)C(Cl)C=C1

| product | barrier (kcal/mol) | reaction energy (kcal/mol) | kind |
|---|---|---|---|
| NCC1=CC=CC1(Cl)CN | 31.3 | -1.8 | [1,5] shift of a group |
| NCC1=CC=C(Cl)C1CN | 31.4 | -1.0 | [1,5] hydrogen shift |
| NCC1=CCC(Cl)=C1CN | 31.8 | -3.4 | [1,5] hydrogen shift |
| NCC1=CC(Cl)C=C1CN | 32.5 | -0.2 | [1,5] shift of a group |
| NCC1=CC[C@@H](Cl)[C@@]12CN2 | 72.2 | 8.1 |  |